Loss of ammonia: 6 computed examples (gas phase, no zero-point energy; products apart; closed-shell steps only; ±0.6 kcal/mol)

(reaction energy, barrier; kcal/mol)
N=N[C@H]1CN1[C@H](N)O | N.N=NC1CN1C=O | 5.3 | 43.6
C/N=C\CC(N)(O)F | C/N=C\CC(=O)F.N | 5.6 | 39.3
NC1(CF)C=NCC1 | FCC1=CCN=C1.N | 11.8 | 70.5
CC1(N)CC[SiH2]CC1 | CC1=CC[SiH2]CC1.N | 15.5 | 74.5
C[C@H]1N[C@@H](N)C1=O | CC1N=CC1=O.N | 15.8 | 56.0
C=CC1=C(C(C)N)C1 | C=CC1=C(C=C)C1.N | 12.6 | 71.9